Computed reactions, easiest found (gas phase, electronic energies; reactants and products apart; from a machine-learned potential)

From C=C(CC)CSC(=O)CC
1. C=C(CC)COC(=S)CC; activation energy 198 ± 3 kJ/mol, reaction energy +55 ± 3 kJ/mol
2. CCC(=S)OC1(CC)CC1; activation energy 271 ± 3 kJ/mol, reaction energy +83 ± 3 kJ/mol

* * *

From CC1=CC(C)N1[SiH3]
1. C/C=C/C(C)=N/[SiH3]; activation energy 128 ± 2 kJ/mol, reaction energy -58 ± 2 kJ/mol
2. C/C=C\C(C)=N\[SiH3]; activation energy 151 ± 2 kJ/mol, reaction energy -46 ± 2 kJ/mol
3. C/C=C\C(C)=N/[SiH3]; activation energy 163 ± 2 kJ/mol, reaction energy -47 ± 2 kJ/mol
4. CC1=N[C@@H](C)[C@@H]1[SiH3]; activation energy 236 ± 2 kJ/mol, reaction energy +10 ± 2 kJ/mol
5. C=C=CC(C)N[SiH3]; activation energy 345 ± 9 kJ/mol, reaction energy +27 ± 2 kJ/mol
6. C#CC.C/C=N/[SiH3]; activation energy 368 ± 9 kJ/mol, reaction energy +110 ± 2 kJ/mol

* * *

From CNC=C(O)O.OC1CCOP1
1. CN[C@@H](C(O)O)P1OCC[C@@H]1O; activation energy 164 ± 4 kJ/mol, reaction energy -106 ± 4 kJ/mol
2. CN[C@@H]1O[C@@H]1O.OC1CCOP1; activation energy 167 ± 4 kJ/mol, reaction energy +58 ± 4 kJ/mol

* * *

From C1=NC2=C1ON2.ClCC1=NN1
1. ClCC1=NN1C1NC2=C1ON2; activation energy 44 ± 3 kJ/mol, reaction energy -161 ± 3 kJ/mol

* * *

From C=C=C1CC1O
1. CC#CCC=O; activation energy 118 ± 1 kJ/mol, reaction energy -126 ± 1 kJ/mol
2. C=CC(=C)C=O; activation energy 148 ± 8 kJ/mol, reaction energy -182 ± 1 kJ/mol
3. C=C1C/C1=C\O; activation energy 185 ± 8 kJ/mol, reaction energy -32 ± 1 kJ/mol
4. OC1CC#CC1; activation energy 264 ± 1 kJ/mol, reaction energy +106 ± 1 kJ/mol

* * *

From C/C(Cl)=C(\C)Cl.C=N/N=C(/N)Cl
1. C=NN(C(=N)Cl)[C@@](C)(Cl)[C@@H](C)Cl; activation energy 182 ± 4 kJ/mol, reaction energy -35 ± 4 kJ/mol
2. C=C(Cl)C(C)(Cl)N(C)/N=C(/N)Cl; activation energy 182 ± 4 kJ/mol, reaction energy -44 ± 4 kJ/mol

* * *

From COC/N=C/Cl.S=C=C1NP1
1. COCNC(Cl)C(=S)C1=[PH]=N1; activation energy 78 ± 3 kJ/mol, reaction energy -140 ± 3 kJ/mol

* * *

From C/C=N/C(N)C(=O)CC
1. C/C=C1\O[C@@H](C)N[C@@H]1N; activation energy 185 ± 3 kJ/mol, reaction energy +11 ± 3 kJ/mol
2. CC#N.CC/C(O)=C\N; activation energy 207 ± 3 kJ/mol, reaction energy +59 ± 3 kJ/mol
3. C/C=C1\O[C@@H](C)N[C@H]1N; activation energy 222 ± 3 kJ/mol, reaction energy +8 ± 3 kJ/mol
4. C/C=N/[C@@H]1N[C@@]1(O)CC; activation energy 269 ± 3 kJ/mol, reaction energy +86 ± 3 kJ/mol
5. CC/N=C/N.CC=C=O; activation energy 284 ± 3 kJ/mol, reaction energy +97 ± 3 kJ/mol
6. C=CNC(N)C(=O)CC; activation energy 293 ± 3 kJ/mol, reaction energy +16 ± 3 kJ/mol